Calculated relative energies of isomers, eV (gas phase, electronic energies; best shapes found; machine-learned potential)

O=C(F)CCl  0.00
O=C(Cl)CF  0.36 ± 0.02
O=CC(F)Cl  0.84 ± 0.02
FC1(Cl)CO1  1.53 ± 0.02

CCC1(Cl)CC=C(C)CO1  0.00
CCC(=O)C/C=C(/C)CCl  0.17 ± 0.03
CC/C(Cl)=C/C=C(/C)CO  0.67 ± 0.03